Calculated reaction energies (gas phase, no zero-point energy; reactants and products apart; closed-shell steps only; machine-learned potential, ±0.6 kcal/mol)

reaction, reaction energy (kcal/mol)
C=CC(Br)CO.CON1CC1F -> COC[C@H]([C@H](Br)CO)N1C[C@@H]1F | -49.0
C=C=C(C=O)SC(C)[SiH3] -> C=C=C1CO[SiH2]C(C)S1 | -36.8
C=C=C(C=O)SC(C)[SiH3] -> C=CC(=S)C=O.C=C[SiH3] | +11.3
C=C=C(C=O)SC(C)[SiH3] -> CC#CC=O.CC([SiH3])=S | +23.9
C=C=C(C=O)SC(C)[SiH3] -> C#C/C(=C\O)SC(C)[SiH3] | +5.7
C=C=C(C=O)SC(C)[SiH3] -> C=CC1=CO[SiH2]C(C)S1 | -55.6
C=C=C(C=O)SC(C)[SiH3] -> C=C1[SiH2]C(C)S/C1=C\O | -31.3